Calculated reactions, lowest barriers found (gas phase, electronic energies; products apart; closed-shell steps only)

{"reactant": "B[C@@H]1C(=C)ON[C@@H]1Br", "reactions_kj_mol": [{"product": "BCc1ccno1.Br", "barrier": 89, "reaction_energy": -57, "error": 3, "type": "loss of hydrogen bromide"}]}

{"reactant": "CCC(C)(C)CNP", "reactions_kj_mol": [{"product": "CC(C)(CN)CCP", "barrier": 306, "reaction_energy": 15, "error": 2}, {"product": "C=NP.CCC(C)C", "barrier": 426, "reaction_energy": 109, "error": 2}, {"product": "CCC(C)(CC)NP", "barrier": 439, "reaction_energy": -4, "error": 2}, {"product": "C.C=C(C)C.C=NP", "barrier": 441, "reaction_energy": 185, "error": 9}]}